Easiest reactions found, calculated (gas phase, electronic energies; relative to separate molecules; ±3 kJ/mol)

reactant: C=P.C[Si](C)(C)CN=C=S
product: CPC(=S)/N=C\[Si](C)(C)C
reaction energy: -54 kJ/mol
barrier: 104 kJ/mol

reactant: C=P.C[Si](C)(C)CN=C=S
product: C[Si](C)(C)/C=N\C(=S)CP
reaction energy: -39 kJ/mol
barrier: 112 kJ/mol

reactant: C=P.C[Si](C)(C)CN=C=S
product: C=PN(C=S)C[Si](C)(C)C
reaction energy: -83 kJ/mol
barrier: 162 kJ/mol

reactant: C=P.CC(=O)CN=C=S
product: CPC(=S)/N=C\C(C)=O
reaction energy: -59 kJ/mol
barrier: 105 kJ/mol

reactant: C=P.CC(=O)CN=C=S
product: CC(=O)/C=N\C(=S)CP
reaction energy: -38 kJ/mol
barrier: 123 kJ/mol

reactant: C=P.CC(=O)CN=C=S
product: C=POC(C)CN=C=S
reaction energy: -114 kJ/mol
barrier: 170 kJ/mol

reactant: C=P.CS(=O)(=O)CN=C=S
product: CS(=O)(=O)/C=N\C(=S)CP
reaction energy: -36 kJ/mol
barrier: 129 kJ/mol

reactant: C=P.CS(=O)(=O)CN=C=S
product: CPOS(C)(=O)=CN=C=S
reaction energy: 38 kJ/mol
barrier: 149 kJ/mol

reactant: C=P.CS(=O)(=O)CN=C=S
product: C=S(=O)(CN=C=S)OPC
reaction energy: 45 kJ/mol
barrier: 173 kJ/mol

reactant: C=P.CS(=O)(=O)CN=C=S
product: C=PO[SH](C)(=O)CN=C=S
reaction energy: 164 kJ/mol
barrier: 237 kJ/mol

reactant: C=P.S=C=NCBr
product: CPC(=S)/N=C\Br
reaction energy: -80 kJ/mol
barrier: 105 kJ/mol

reactant: C=P.S=C=NCBr
product: C=P/C(S)=N\CBr
reaction energy: -33 kJ/mol
barrier: 113 kJ/mol

reactant: C=P.S=C=NCBr
product: PCC(=S)/N=C\Br
reaction energy: -66 kJ/mol
barrier: 117 kJ/mol

reactant: C=P.S=C=NCBr
product: C=NC(=S)CPBr
reaction energy: -124 kJ/mol
barrier: 135 kJ/mol

reactant: C=P.S=C=NCBr
product: BrC/N=C1\PCS1
reaction energy: -93 kJ/mol
barrier: 144 kJ/mol

reactant: C=P.S=C=NCBr
product: BrCC1=NPCS1
reaction energy: -174 kJ/mol
barrier: 232 kJ/mol